Calculated reactions, lowest barriers found (gas phase, electronic energies; products apart, ions in contact; closed-shell steps only; from a machine-learned potential)

product, barrier, reaction energy (kcal/mol)

Start: CCP[C@H]1CO[C@H](N)CS1
CCPC(CO)SCC=N	61 ± 1	15 ± 1
CCPC(CO)S/C=C/N	65 ± 1	14 ± 1
CCP/C=C/OC(N)CS	80 ± 2	14 ± 1
C=C(PCC)SCC(N)O	81 ± 1	10 ± 1

Start: CCC1CCCC(=O)O1
C/C=C/CCCC(=O)O	54 ± 1	6 ± 1
C/C=C\CCCC(=O)O	57 ± 1	8 ± 1
CC/C=C/CCC(=O)O	66 ± 1	7 ± 1
CCC1CCC=C(O)O1	69 ± 1	17 ± 1
CCC(=O)CCCC=O	69 ± 1	15 ± 1
CC/C=C\CCC(=O)O	70 ± 1	7 ± 1
CCC(O)CCC=C=O	76 ± 1	32 ± 1
O=C1CCCC(O)CC1	92 ± 1	10 ± 1

Start: SPCCCBr
Br.C=CCPS	61 ± 1	20 ± 1
S=PCCCBr.[H][H]	61 ± 1	26 ± 1
CCCBr.P=S	66 ± 1	21 ± 1

Start: NCC(S)CN
N.NCC1CS1	59 ± 1	12 ± 1
NCC1C[NH2+]1.[SH-]	63 ± 1	55 ± 1
NC[C-](S)C[NH3+]	66 ± 1	58 ± 1
NC[C@H]1S[C@@H]1N.[H][H]	68 ± 1	29 ± 1
N/C=C/CN.S	71 ± 1	18 ± 1
N/C=C\CN.S	71 ± 1	16 ± 1
CN.NCC=S	80 ± 1	26 ± 1
C=N.NC[CH-][SH2+]	86 ± 1	87 ± 1
C=N.NCCS	105 ± 1	24 ± 1

Start: C/C=C/CC(C)B(C)O
C=CB(C)O.C=CCC	54 ± 1	23 ± 1
CC[C@H]1C[C@H](C)B(C)O1	58 ± 1	-10 ± 1
CB1O[C@H](C)CC[C@H]1C	70 ± 1	-12 ± 1

Start: C=C/N=C1\CC=N1
C=CN=C=NC=C	30 ± 1	-9 ± 1
C1=NC2(C1)CC=N2	42 ± 1	9 ± 1
C/C=N\C1=NC=C1	60 ± 1	31 ± 1